Calculated reactions, lowest barriers found (gas phase, no zero-point energy; relative to separate molecules; products apart, ions in contact)

Reactions of CC1(C)COCC1(C)N=S
- CC(C)=COC/C(C)=N\S: barrier 40 ± 2 kcal/mol, reaction energy -5 ± 2 kcal/mol
- C=[O+]CC(C)(C)/C(C)=N\[S-]: barrier 46 ± 2 kcal/mol, reaction energy 37 ± 2 kcal/mol  (ring opening)

Reactions of [S-]CC(Cl)CCl
- ClCC1CS1.[Cl-]: barrier 10 ± 1 kcal/mol, reaction energy -7 ± 1 kcal/mol  (loss of chloride)
- ClC1CSC1.[Cl-]: barrier 19 ± 1 kcal/mol, reaction energy -5 ± 1 kcal/mol  (loss of chloride)
- SC/C=C/Cl.[Cl-]: barrier 31 ± 1 kcal/mol, reaction energy -1 ± 1 kcal/mol  (loss of chloride)
- C=C(Cl)CS.[Cl-]: barrier 41 ± 1 kcal/mol, reaction energy -6 ± 1 kcal/mol  (loss of chloride)
- C=CCl.C=S.[Cl-]: barrier 42 ± 1 kcal/mol, reaction energy 18 ± 1 kcal/mol
- S/C=C/CCl.[Cl-]: barrier 42 ± 1 kcal/mol, reaction energy -1 ± 1 kcal/mol  (loss of chloride)

Reactions of C/N=C/C1(O)OC1=C=O
- CN1C=C(O)C(=O)C1=O: barrier 23 ± 2 kcal/mol, reaction energy -65 ± 1 kcal/mol  ([3,3] sigmatropic shift)
- C/N=C/C(=O)OC=C=O: barrier 39 ± 1 kcal/mol, reaction energy -36 ± 1 kcal/mol

Reactions of NN1SC(=O)C(=O)C1(O)Cl
- Cl.NN1SC(=O)C(=O)C1=O: barrier 18 ± 1 kcal/mol, reaction energy 4 ± 1 kcal/mol  (loss of hydrogen chloride)
- NNSC(=O)C(=O)C(=O)Cl: barrier 40 ± 1 kcal/mol, reaction energy 2 ± 1 kcal/mol
- N=NSC(=O)/C(O)=C(/O)Cl: barrier 43 ± 1 kcal/mol, reaction energy 14 ± 1 kcal/mol
- NC(=O)C(=O)S/N=C(/O)Cl: barrier 51 ± 1 kcal/mol, reaction energy -42 ± 1 kcal/mol

Reactions of FC(F)(F)c1ccc[nH]1
- FC(F)(F)C1=NCC=C1: barrier 50 ± 1 kcal/mol, reaction energy 16 ± 1 kcal/mol  ([1,5] hydrogen shift)
- FC(F)(F)C1C=CC=N1: barrier 51 ± 1 kcal/mol, reaction energy 15 ± 1 kcal/mol  ([1,5] hydrogen shift)
- F.FC(F)=C1C=CC=N1: barrier 59 ± 1 kcal/mol, reaction energy 38 ± 1 kcal/mol  (loss of hydrogen fluoride)
- FC(F)(F)C1=CC[C]N1: barrier 68 ± 1 kcal/mol, reaction energy 52 ± 1 kcal/mol  ([1,2] hydrogen shift)

Reactions of C=CCNCS.CCC(=S)CS
- CCC(S)(CS)C/C=C/NCS: barrier 25 ± 1 kcal/mol, reaction energy -24 ± 1 kcal/mol  (addition)